Calculated reactions, lowest barriers found (electronic energies, gas phase; products apart; machine-learned potential, ±0.5 kcal/mol)

**CC1(O)NCCO1**
- CC(=O)NCCO: activation energy 33.1 kcal/mol, energy change -11.2 kcal/mol
- CC(=O)OCCN: activation energy 35.9 kcal/mol, energy change -8.0 kcal/mol
- CC1=NCCO1.O: activation energy 44.0 kcal/mol, energy change 4.4 kcal/mol  (loss of water)
- C/C(O)=N/CCO: activation energy 54.7 kcal/mol, energy change 2.5 kcal/mol
- C=C(O)NCCO: activation energy 54.8 kcal/mol, energy change 16.2 kcal/mol
- C/C(O)=N\CCO: activation energy 59.8 kcal/mol, energy change 2.2 kcal/mol